Isomers, calculated energies in kcal/mol (electronic energies, gas phase; best shapes found; machine-learned potential)

O=C=C1C=C(CN=S)[C@H]2C[C@@H]12 < O=C1[C@H]2[C@]3(CN=S)CC=C[C@]123 < O=C1C2=CCC=C(CN=S)C12
0.0, 16.9 ± 2.1, 25.5 ± 2.1

CC1CCC(N=O)=CC1=N < N[C@]12C=C(N=O)CC[C@H]1C2 < CC1CCC(N=O)=C=C1N < C/C=C\CC(=C=CN)N=O
0.0, 18.3 ± 0.7, 39.9 ± 0.7, 44.4 ± 0.7

C[Si]1(O)CCC[SiH2]1 < C=CC[SiH2][SiH](C)O < CCC[SiH2][Si](C)=O < C[Si](=O)CCC[SiH3] < C[Si-]1CCC[SiH2][OH+]1 < C=[Si](O)[SiH2]CCC
0.0, 20.9 ± 0.5, 28.0 ± 0.5, 28.1 ± 0.5, 36.1 ± 0.5, 39.6 ± 0.5

C=C=CCC(=O)N=C < CNC1=CC=C=CO1 < C/N=C1/CC=C=CO1
0.0, 22.7 ± 0.6, 25.4 ± 0.6